Computed reactions, easiest found (electronic energies, gas phase; reactants and products apart; machine-learned potential)

{
  "reactant": "CN(CCO)OC=N",
  "reactions_ev": [
    {
      "product": "C/N=C/CO.NC=O",
      "barrier": 1.57,
      "reaction_energy": -1.56,
      "error": 0.03
    },
    {
      "product": "C=NCCO.NC=O",
      "barrier": 1.6,
      "reaction_energy": -1.38,
      "error": 0.03
    },
    {
      "product": "CN(CCO)NC=O",
      "barrier": 2.04,
      "reaction_energy": -1.11,
      "error": 0.09,
      "type": "[1,3] shift of a group"
    },
    {
      "product": "C=NCCO.N=CO",
      "barrier": 2.4,
      "reaction_energy": -0.91,
      "error": 0.03
    },
    {
      "product": "C/N=C/CO.N=CO",
      "barrier": 2.49,
      "reaction_energy": -1.09,
      "error": 0.02
    }
  ]
}

{
  "reactant": "CCB(N)CO.O=C(Br)SCO",
  "reactions_ev": [
    {
      "product": "Br.CCB(N)COC(=O)SCO",
      "barrier": 0.86,
      "reaction_energy": -0.61,
      "error": 0.04
    },
    {
      "product": "CCB(N)COC(O)(Br)SCO",
      "barrier": 1.71,
      "reaction_energy": -0.06,
      "error": 0.04,
      "type": "addition"
    },
    {
      "product": "CC(B(N)CO)C(=O)Br.OCS",
      "barrier": 3.14,
      "reaction_energy": -0.12,
      "error": 0.04
    }
  ]
}

{
  "reactant": "C=C(S)/C(Cl)=C\\C",
  "reactions_ev": [
    {
      "product": "C=C/C(Cl)=C(\\C)S",
      "barrier": 1.61,
      "reaction_energy": -0.16,
      "error": 0.02,
      "type": "[1,5] hydrogen shift"
    },
    {
      "product": "CC1CC(S)=C1Cl",
      "barrier": 1.8,
      "reaction_energy": 0.07,
      "error": 0.02,
      "type": "ring closure (ring of 4)"
    },
    {
      "product": "CC/C(Cl)=C1/CS1",
      "barrier": 1.94,
      "reaction_energy": 0.19,
      "error": 0.02
    },
    {
      "product": "C/C=C(/Cl)C(C)=S",
      "barrier": 2.34,
      "reaction_energy": -0.15,
      "error": 0.02,
      "type": "[1,3] hydrogen shift"
    },
    {
      "product": "C=CC(Cl)C(=C)S",
      "barrier": 2.58,
      "reaction_energy": 0.12,
      "error": 0.09
    },
    {
      "product": "C=C=C(Cl)C=C.S",
      "barrier": 2.87,
      "reaction_energy": 1.46,
      "error": 0.02,
      "type": "loss of hydrogen sulfide"
    },
    {
      "product": "C=C(S)C#CC.Cl",
      "barrier": 2.97,
      "reaction_energy": 1.16,
      "error": 0.02,
      "type": "loss of hydrogen chloride"
    }
  ]
}

{
  "reactant": "OC1=C(F)CN[C@@H]2C[C@]12Cl",
  "reactions_ev": [
    {
      "product": "C=C(F)/C(O)=C(/Cl)CC=N",
      "barrier": 1.28,
      "reaction_energy": -0.14,
      "error": 0.03
    },
    {
      "product": "OC1=C(Cl)CC=NCC1F",
      "barrier": 1.97,
      "reaction_energy": -0.64,
      "error": 0.03
    },
    {
      "product": "OC1=C(Cl)C=CNCC1F",
      "barrier": 2.29,
      "reaction_energy": -0.79,
      "error": 0.04
    }
  ]
}

{
  "reactant": "C=C(CC)C(P)SS",
  "reactions_ev": [
    {
      "product": "C=C(C=P)CC.SS",
      "barrier": 2.0,
      "reaction_energy": 1.03,
      "error": 0.02
    },
    {
      "product": "C=C(CC)C(P)=S.S",
      "barrier": 2.98,
      "reaction_energy": 0.87,
      "error": 0.09,
      "type": "loss of hydrogen sulfide"
    }
  ]
}

{
  "reactant": "OC1=C[C@@]2(Br)O[C@@H]1C2=S",
  "reactions_ev": [
    {
      "product": "O[C@]12C=C(Br)C(=S)[C@H]1O2",
      "barrier": 0.8,
      "reaction_energy": -1.04,
      "error": 0.03,
      "type": "[1,3] shift of a group"
    },
    {
      "product": "O=C1[C@@H]2[C@]3(S)[C@H]1O[C@]23Br",
      "barrier": 1.44,
      "reaction_energy": 0.35,
      "error": 0.03
    }
  ]
}